Calculated reactions (gas phase, electronic energies; from a machine-learned potential)

reaction, barrier (kJ/mol)
CC1SNN1C >> CC([S-])[N+](C)=N  94 ± 9
CC1SNN1C >> C/C=[N+](\C)N[S-]  111 ± 2
CC1SNN1C >> C/C=[N+](/C)N[S-]  122 ± 2
CC1SNN1C >> CC1N(C)S1=N  142 ± 9
CC1SNN1C >> CC=S.CN=N  204 ± 9
CC1SNN1C >> C=[N+](N)C(C)[S-]  264 ± 2
C=C/C(=N\P)[Si](C)(N)CN >> C[Si](N)(CN)C1=CC[PH2]=N1  95 ± 3
C=C/C(=N\P)[Si](C)(N)CN >> C[C@H]1NC[Si@](C)(N)/C1=N/P  236 ± 3
C=C/C(=N\P)[Si](C)(N)CN >> C=C/C=N\P.C[Si]1(N)CN1  312 ± 3
C=C/C(=N\P)[Si](C)(N)CN >> C.C=C/C(=N\P)[Si](=N)CN  332 ± 3